Calculated relative energies of isomers, kcal/mol (electronic energies, gas phase; best shapes found; ±0.6 kcal/mol)

| isomer | energy |
|---|---|
| O=C/C(Cl)=C\C(=O)F | 0.0 |
| O=C1OC=C(Cl)C1F | 0.9 |
| O=C/C(F)=C(/Cl)C=O | 16.7 |
| O=C=C(F)C(Cl)C=O | 29.1 |
| O=C=C(F)/C(Cl)=C\O | 33.8 |

| isomer | energy |
|---|---|
| C[C@@H]1CCP[C@@H]1Br | 0.0 |
| CP1C(Br)C1(C)C | 14.8 |
| C=C(C)C(Br)PC | 15.7 |
| C=C(C)C=[PH](C)Br | 20.6 |

| isomer | energy |
|---|---|
| CCCC1(O)BSC=CC1=O | 0.0 |
| C#C[C@@H](O)[C@@](O)(B=S)CCC | 33.4 |
| CCCC1(O)BSC=C=C1O | 42.7 |

| isomer | energy |
|---|---|
| CC1=C(C)SC(C)C1 | 0.0 |
| CC(C)=C1CCCS1 | 2.5 |
| CC(C)=C1CC(C)S1 | 15.8 |

| isomer | energy |
|---|---|
| O=C1C=C2CCOC2N1 | 0.0 |
| N/C=C(\C=C=O)CC=O | 25.6 |
| NC1OCCC1=C=C=O | 40.0 |
| N=CC(=C=C=O)CCO | 46.5 |
| NC1OCC=C1C#CO | 54.6 |
| [NH2+]=C/C(C#C[O-])=C\CO | 66.9 |
| OC#C[C@@]12CCO[C@@H]1N2 | 70.8 |

| isomer | energy |
|---|---|
| C/C=N/[C@@]1(O)CCO[C@@H]1O | 0.0 |
| C/C=N/C(=O)C(O)OCC | 3.0 |
| C/C=N/C(O)(C=O)CCO | 5.5 |

| isomer | energy |
|---|---|
| CN(/C=C/CCl)/N=C/N | 0.0 |
| CN(/C=C/CCl)NC=N | 3.9 |
| C[NH+](/C=C/CCl)/N=[C-]/N | 48.4 |

| isomer | energy |
|---|---|
| CC(O)(CCO)NBr | 0.0 |
| CC(Br)(CCO)NO | 13.3 |
| CC(Br)(CCO)[NH2+][O-] | 29.0 |

| isomer | energy |
|---|---|
| C=C=C1CN=CC(=O)C1CO | 0.0 |
| C=C=C1CN[C@@H]2OC[C@H]1C2=O | 1.1 |
| CC#CCNC1OC=CC1=O | 3.4 |
| C=C=CCNC1OC=CC1=O | 6.6 |
| C=C=C1C=COC(C=O)NC1 | 14.4 |
| C=C=C(C=N)C1COC=C1O | 17.5 |
| C=C=C1C[NH2+]C=C([O-])C1C=O | 30.0 |

| isomer | energy |
|---|---|
| O=C1CC=C(CF)S1 | 0.0 |
| O=C1CC(S)=C1CF | 24.7 |
| O=C1C[C@@H]2S[C@H](F)[C@H]12 | 27.9 |
| O=C1C[C@@H]2S[C@]12CF | 27.9 |
| O=C1C=CC1(S)CF | 32.2 |
| C=CSC(=C=O)CF | 32.3 |